[R]C=CN(C)C with hydrogen sulfide (addition): calculated barriers for 12 substituents R (electronic energies, gas phase; relative to separate molecules; lowest routes found; ±0.6 kcal/mol)

R = tert-butyl: CN(C)/C=C/C(C)(C)C.S → CN(C)C(S)CC(C)(C)C

barrier, reaction energy (kcal/mol)
R = tert-butyl, 20, -17
R = methyl, 21, -18
R = amino, 22, -18
R = cyanomethyl, 22, -18
R = silyl, 23, -16
R = trifluoromethoxy, 24, -18
R = 4-methoxyphenyl, 24, -15
R = 4-chlorophenyl, 24, -14
R = fluoromethyl, 25, -17
R = dihydroxyboryl, 26, -11
R = propynyl, 26, -13
R = 4-(trifluoromethyl)phenyl, 27, -14